[1,3] hydrogen shift: 6 computed examples (electronic energies, gas phase; closed-shell steps only)

barrier, reaction energy in kcal/mol
- N/C([O-])=C/Cc1ccc(N)cc1 → [NH-]/C(O)=C/Cc1ccc(N)cc1: 38.1 ± 0.8, 15.3 ± 0.8
- C[C@]1(N)[C@H](Br)NC(=O)[C@@]1(C)O → C[C@]1(N)[C@H](Br)N=C(O)[C@@]1(C)O: 53.3 ± 0.8, 12.8 ± 0.8
- C=C(O)/C(O)=C/C → C=C(O)C(=O)CC: 64.1 ± 0.3, -14.5 ± 0.3
- C=C1CCC/C(=C/S)C1=C → C=C1CCCC(C=S)C1=C: 65.8 ± 0.7, 2.2 ± 0.7
- COC(=O)C(C)SS → CO/C(O)=C(\C)SS: 67.7 ± 0.6, 20.9 ± 0.6
- C=CC1=NCC(=O)OC1 → C=CC1=NC=C(O)OC1: 68.6 ± 0.6, 16.2 ± 0.6